[1,3] shift of a group, calculated (gas phase, no zero-point energy; closed-shell steps only; ±2 kJ/mol)

reaction energy in kJ/mol
O=C1CC1C(Cl)=C=C=S>>O=C1CC=C(Cl)C1=C=S  -230
OCC1(Cl)COC=C1F>>OCC1=C(F)C(Cl)OC1  -7
N#COC(=S)Br>>N#CSC(=O)Br  -117
CCC(C=O)[SiH](C)C>>CC/C=C/O[SiH](C)C  -58
COC1=C(O)SCCO1>>CC1(O)SCCOC1=O  -145
C#CC(=O)OSC>>CSOC=C=C=O  38
CNC(F)=C=CSC>>CN/C(F)=C(/C)C=S  -130
C=C(C)OC1CCC=NC1>>CC(=O)CC1CCC=NC1  -76
O=C(F)SC1CC1>>FC(=S)OC1CC1  81
C#CC1=C(CC)CN1>>CCC1=C=C=CNC1  105